Lowest calculated barriers found (gas phase, electronic energies; products apart; machine-learned potential, ±0.6 kcal/mol)

Reactions of C/C(F)=C(/O)Cl
* CC(Cl)=C=O.F, Ea = 53 kcal/mol   ΔE 10 kcal/mol
* CC(F)=C=O.Cl, Ea = 59 kcal/mol   ΔE 22 kcal/mol
* C=C=C(O)Cl.F, Ea = 70 kcal/mol   ΔE 30 kcal/mol
* C=C(F)C(=O)Cl.[H][H], Ea = 88 kcal/mol   ΔE 20 kcal/mol

Reactions of CC(C=N)(CN)CO
* C/C(=C/N)CN.C=O, Ea = 46 kcal/mol   ΔE 23 kcal/mol
* C/C(=C/N)CO.C=N, Ea = 55 kcal/mol   ΔE 27 kcal/mol
* C[C@@]1(CN)CO[C@@H]1N, Ea = 67 kcal/mol   ΔE 8 kcal/mol
* C[C@@]1(CO)CN[C@H]1N, Ea = 68 kcal/mol   ΔE 11 kcal/mol
* C=O.CC(C=N)CN, Ea = 93 kcal/mol   ΔE 23 kcal/mol
* C#N.CC(CN)CO, Ea = 105 kcal/mol   ΔE 12 kcal/mol

Reactions of C=C(Cl)C(N)(S)ON
* C=C(Cl)C([NH3+])([S-])ON, Ea = 28 kcal/mol   ΔE 12 kcal/mol
* C=C(Cl)C(=N)ON.S, Ea = 34 kcal/mol   ΔE 6 kcal/mol
* C=C(Cl)C(N)=S.NO, Ea = 35 kcal/mol   ΔE -1 kcal/mol
* C[C@@]1(Cl)S[C@]1(N)ON, Ea = 54 kcal/mol   ΔE -4 kcal/mol